[1,2] hydrogen shift, calculated (gas phase, no zero-point energy; closed-shell steps only)

(reaction energy, barrier; kcal/mol)
C=C1C[C@H]2CO[C@@](C)(O1)O2>>C=C1C[C-]2COC(C)(O1)[OH+]2  81.0 ± 0.4  94.2 ± 0.4
C=C1C=NCCC1C>>C=C1[CH-][NH+]=CCC1C  25.8 ± 0.6  67.2 ± 0.6
CC/N=N/C(Cl)OC>>C/C=[NH+]\[N-]C(Cl)OC  8.6 ± 0.6  57.3 ± 0.6
[CH2+]/C(C)=C/C(C)C>>C=C(C)C[C+](C)C  -3.9 ± 0.3  6.8 ± 0.3
CCN(NC)C(C)(C)C>>C[CH-][NH+](NC)C(C)(C)C  60.4 ± 0.6  81.3 ± 0.7
C/N=N\C(=O)CBr>>C=[NH+]/N=C(\[O-])CBr  -9.3 ± 0.5  54.2 ± 0.5